Hydrogen shift, calculated reaction energy (gas phase, electronic energies; closed-shell steps only; from a machine-learned potential)

(reaction energy; kJ/mol)
CC(=O)C(=O)Cc1ccc(N)cc1 | CC(=O)C(=O)CC1=CCC(=N)C=C1 | 115 ± 4
NC(=O)C/C=C/c1ccc(N)cc1 | N=C1C=CC(/C=C/CC(N)=O)=CC1 | 117 ± 4
CN1CONCC1=O | C[NH+]1CONC=C1[O-] | 185 ± 2
O=C(Cl)Cc1ccccc1 | O=C(Cl)/C=C1/C=CC=CC1 | 105 ± 3
O=CCc1ccccc1 | O=C/C=C1/C=CC=CC1 | 106 ± 2
N#Cc1ccc(CC=O)cc1 | N#CC1=CC/C(=C\C=O)C=C1 | 106 ± 3